Isomers, calculated energies in eV (electronic energies, gas phase; best shapes found; machine-learned potential)

| isomer | energy |
|---|---|
| C/[SH]=N/SC(C)C=O | 0.00 |
| CSN1OCC(C)S1 | 0.00 |
| CSS1=NOCC1C | 0.48 ± 0.02 |
| C=CCON(S)SC | 0.94 ± 0.02 |
| C/[S+]=N/SC(C)C[O-] | 1.11 ± 0.09 |

---

| isomer | energy |
|---|---|
| CC(C)(Br)CC(=O)C(N)N | 0.00 |
| C=C(OC(C)(C)Br)C(N)N | 0.85 ± 0.03 |
| C=C(OC(C)CBr)C(N)N | 0.91 ± 0.03 |
| CC(C)(Br)O[C@]1(C)N[C@H]1N | 1.22 ± 0.03 |
| CC(C)(Br)O[C@]1(C)N[C@@H]1N | 1.32 ± 0.03 |

---

| isomer | energy |
|---|---|
| COC(=C=C=O)[C@]1(C)S[C@H]1S | 0.00 |
| COC(=C=C=O)C(C)=C(S)S | 0.00 |
| COC(=C=C=O)C(C)(S)C=S | 0.13 ± 0.03 |
| C=C(C(=C=C=O)OC)C(S)S | 0.19 ± 0.03 |

---

| isomer | energy |
|---|---|
| CCC(C)C(=O)Cl | 0.00 |
| CCC(C)(Cl)C=O | 0.45 ± 0.02 |
| CC(C=O)CCCl | 0.58 ± 0.02 |
| CC/C(C)=C(\O)Cl | 0.80 ± 0.02 |

---

| isomer | energy |
|---|---|
| O=C/C=C1/CCCC1O | 0.00 |
| O[C@H]1C=C2CCC[C@H]2O1 | 0.13 ± 0.02 |
| OC=C=C1CCCC1O | 1.15 ± 0.02 |
| CCCC(=C=CO)C=O | 1.31 ± 0.02 |
| O=CCCCC#CCO | 1.55 ± 0.02 |
| O=CCCCC=C=CO | 1.55 ± 0.02 |

---

| isomer | energy |
|---|---|
| C/N=C(\SC)C(=N)[SiH2]CO | 0.00 |
| CN/C(SC)=C1\NOC[SiH2]1 | 1.46 ± 0.03 |
| C/[NH+]=C(/SC)C(=N)[SiH2]C[O-] | 2.56 ± 0.09 |

---

| isomer | energy |
|---|---|
| C=C=C/C(Cl)=N/C | 0.00 |
| C#C/C=C(/Cl)NC | 0.31 ± 0.02 |
| C#CC/C(Cl)=[NH+]\[CH2-] | 1.87 ± 0.02 |

---

| isomer | energy |
|---|---|
| C/C=C(/C)SSCl | 0.00 |
| CC(=S=S)C(C)Cl | 0.12 ± 0.02 |
| CC(=S)C(C)SCl | 0.25 ± 0.02 |

---

| isomer | energy |
|---|---|
| CC1=CN[SiH](C)N1 | 0.00 |
| CC1=N[SiH](C)NC1 | 0.03 ± 0.02 |
| C=C(C=N)N[SiH2]C | 1.49 ± 0.02 |
| C[SiH2]/N=C(/C)C=N | 1.60 ± 0.02 |
| C/[SiH]=N/C(C)=C\N | 2.22 ± 0.02 |
| C/[SiH]=[NH+]\[C-](C)C=N | 2.66 ± 0.09 |

---

| isomer | energy |
|---|---|
| CN/C(=C/C(C)=O)CF | 0.00 |
| CNC1=COC(C)(F)C1 | 0.15 ± 0.03 |
| C/N=C(/C)[C@H]1O[C@@]1(C)F | 1.00 ± 0.03 |
| C=C(F)C(O)C(=C)NC | 1.00 ± 0.03 |
| C=C(NC)[C@H]1O[C@@]1(C)F | 1.03 ± 0.03 |